Calculated relative energies of isomers, eV (gas phase, electronic energies; best shapes found)

C=C1S[C@](C)(C=O)N[C@@H]1C < C=C1S/C(=C(\C)N)CC1O < C=C1COC/C(=C(/C)N)S1 < C=C(C=O)SC(=C)C(C)N < CC(N)C1=[S+]/C(=C\[O-])CC1 < C=C(S/C(C)=C/[O-])C(C)=[NH2+] < C=C(S/C(C)=C\[O-])C(C)=[NH2+]
0.00, 0.05 ± 0.03, 0.63 ± 0.03, 0.80 ± 0.03, 1.14 ± 0.03, 1.79 ± 0.09, 2.05 ± 0.09